Lowest calculated barriers found (gas phase, no zero-point energy; reactants and products apart; from a machine-learned potential, ±0.6 kcal/mol)

reaction, barrier, reaction energy (kcal/mol)
CCO.N#CCCN>>CCOC(=N)CCN  52  -11
CCO.N#CCCN>>CCOCCC#N.N  83  -1
CCO.N#CCCN>>CCO/N=C/CCN  86  28
C=[O+][O-].CC#N>>CC1=NCOO1  -3  -55
C=[O+][O-].CC#N>>C=C=NCOO  20  -23
C=[O+][O-].CP(C)CC#N>>CP1(C)(CC#N)COO1  -4  -42
C=[O+][O-].CP(C)CC#N>>CP(C)CC1=NCOO1  -3  -55
C=[O+][O-].CP(C)CC#N>>C=O.CP(C)(=O)CC#N  1  -125
C=CCC#N.C=[O+][O-]>>N#CCC1CCOO1  -4  -67
C=CCC#N.C=[O+][O-]>>C=CCC1=NCOO1  -3  -55
C=CCC#N.C=[O+][O-]>>C=O.N#CCC1CO1  11  -78
C=CCC#N.C=[O+][O-]>>C=CC=C=NCOO  18  -28
C=[O+][O-].N#CCCCO>>OCCCC1=NCOO1  -2  -56
C=[O+][O-].N#CCCCO>>OCCC=C=NCOO  20  -22
C=[O+][O-].CS(=O)(=O)CC#N>>CS(=O)(=O)CC1=NCOO1  -5  -58
C=[O+][O-].CS(=O)(=O)CC#N>>CS1(=O)(CC#N)OCOO1  6  -7
C=[O+][O-].CS(=O)(=O)CC#N>>CS(=O)(=O)C=C=NCOO  15  -33
C=[O+][O-].CS(=O)(=O)CC#N>>C=O.N#CCS(=O)(=O)CO  18  -87
N#CCCCl.O=CO>>N=C(CCCl)OC=O  23  -1
N#CCCCl.O=CO>>OC(O)N=C=CCCl  49  27
N#CCCCl.O=CO>>N#CCCOC(O)Cl  69  7
N#CCC(F)F.O=CO>>N=C(CC(F)F)OC=O  22  -2
N#CCC(F)F.O=CO>>OC(O)N=C=CC(F)F  47  26
CC#N.O=CO>>CC(=N)OC=O  23  0
CC#N.O=CO>>C=C=NC(O)O  49  29
CC#N.O=CO>>C/C(O)=N/C=O  60  -7
CC(C)CC#N.O=CO>>CC(C)C=C=NC(O)O  49  28
CC(C)CC#N.O=CO>>CC(C)(C=O)CC#N.O  81  8
COc1ccc(CC#N)cc1.O=CO>>COc1ccc(CC(=N)OC=O)cc1  22  -1
COc1ccc(CC#N)cc1.O=CO>>COC1=CCC(CC#N)(OC=O)C=C1  53  17
CC(=O)CCC#N.O=CO>>CC(=O)CCC(=N)OC=O  22  -1